Calculated reactions (gas phase, electronic energies; products in contact)

reactant: C=C(CC(=O)[NH2:2])[O-:1]
product: C=C(CC([O-])=[NH:2])[OH:1]
bonds: broken N2-H3; formed O1-H3
reaction energy: +13 ± 2 kJ/mol
barrier: 17 ± 2 kJ/mol

reactant: C=C([O-:1])[CH2:2]C(N)=O
product: C=C([OH:1])/[CH:2]=C(\N)[O-]
bonds: broken C2-H3; formed O1-H3
reaction energy: +73 ± 2 kJ/mol
barrier: 188 ± 2 kJ/mol

reactant: C=C([O-])CC([NH2:1])=[O:2]
product: C=C([O-])CC(=[NH:1])[OH:2]
bonds: broken N1-H3; formed O2-H3
reaction energy: +71 ± 2 kJ/mol
barrier: 200 ± 2 kJ/mol

reactant: NC(=O)CC(=[CH2:1])[O-:2]
product: NC(=O)CC(=[CH-:1])[OH:2]
bonds: broken C1-H3; formed O2-H3
reaction energy: +193 ± 2 kJ/mol
barrier: 265 ± 2 kJ/mol

reactant: C[Si](C)(C)/C=C(\[O-:1])[CH3:2]
product: C[Si](C)(C)/C=C(\[OH:1])[CH2-:2]
bonds: broken C2-H3; formed O1-H3
reaction energy: +122 ± 2 kJ/mol
barrier: 221 ± 2 kJ/mol

reactant: C[Si](C)(C)/[CH:1]=[C:2](\[O-])[CH3:3]
product: C[Si](C)(C)[C:1]#[C:2][O-].[CH4:3]
bonds: broken C1-H4, C2-C3; formed C3-H4
reaction energy: +33 ± 2 kJ/mol
barrier: 288 ± 2 kJ/mol

reactant: C=CC/C=C(/[O-:1])[CH3:2]
product: C=CC/C=C(/[OH:1])[CH2-:2]
bonds: broken C2-H3; formed O1-H3
reaction energy: +113 ± 1 kJ/mol
barrier: 193 ± 1 kJ/mol

reactant: C/C(=C\CC=[CH2:2])[O-:1]
product: C/C(=C\CC=[CH-:2])[OH:1]
bonds: broken C2-H3; formed O1-H3
reaction energy: +191 ± 1 kJ/mol
barrier: 219 ± 1 kJ/mol

reactant: C=CC/[CH:1]=C(\C)[O-:2]
product: C=CC/[C-:1]=C(\C)[OH:2]
bonds: broken C1-H3; formed O2-H3
reaction energy: +159 ± 1 kJ/mol
barrier: 241 ± 1 kJ/mol

reactant: C=[CH:2]C/C=C(\C)[O-:1]
product: C=[C-:2]C/C=C(\C)[OH:1]
bonds: broken C2-H3; formed O1-H3
reaction energy: +188 ± 1 kJ/mol
barrier: 308 ± 1 kJ/mol